Loss of formaldehyde: 7 computed examples (electronic energies, gas phase; products apart; closed-shell steps only; machine-learned potential, ±0.6 kcal/mol)

reaction energy, barrier in kcal/mol
CC[C@@H]1C(N)=C1[C@H](C=O)CCl | C=O.CCC1=C(N)C/1=C\CCl | +26 | 62
OCCPC1CC1 | C=O.CPC1CC1 | +18 | 94
CCC(NOC)=C(C)C | C=O.CCC(=N)C(C)C | -27 | 25
C[C@H](CO)[C@@H](C)NO | C=O.CCC(C)NO | +21 | 95
C/C(=N\O)C(C)(CO)N=O | C=O.CC(=N\O)/C(C)=N/O | -1 | 32
C[C@@H](Br)[C@](C)(CO)[C@@H](O)Cl | C=O.C[C@@H]([C@@H](O)Cl)[C@@H](C)Br | +21 | 100
O=C=C(CO)N=O | C=O.O=C=CN=O | +22 | 77